Calculated reactions, lowest barriers found (electronic energies, gas phase; products apart; closed-shell steps only; from a machine-learned potential)

Start: CC/C=C(/C)Br
  Br.C=C=CCC   barrier 2.73 ± 0.02 eV   ΔE 1.47 ± 0.02 eV
  Br.CC#CCC   barrier 3.46 ± 0.09 eV   ΔE 1.32 ± 0.02 eV

Start: CCCC#CC(Cl)C#CN
  CCC/C=C1/C(=C=N)C1Cl   barrier 2.08 ± 0.03 eV   ΔE -0.15 ± 0.03 eV
  CCCC#C/C(Cl)=C\[C]N   barrier 2.82 ± 0.03 eV   ΔE 0.32 ± 0.03 eV
  C#CCCC.N=C=C=CCl   barrier 3.15 ± 0.03 eV   ΔE 0.99 ± 0.03 eV
  CCCC#CC(Cl)C=C=N   barrier 3.22 ± 0.03 eV   ΔE -0.61 ± 0.03 eV

Start: C[C@@H](CCl)[Si@@H](C)CCl
  CC(CCl)[Si](C)(C)Cl   barrier 2.29 ± 0.02 eV   ΔE -1.96 ± 0.02 eV
  C=C(C)[SiH](C)CCl.Cl   barrier 2.36 ± 0.02 eV   ΔE 0.70 ± 0.02 eV
  CC[C@@H](Cl)[Si@@H](C)CCl   barrier 3.19 ± 0.02 eV   ΔE -0.05 ± 0.02 eV
  C/[SiH]=C\Cl.CCCCl   barrier 4.18 ± 0.03 eV   ΔE 2.17 ± 0.02 eV
  C[Si](C)(CCl)CCCl   barrier 4.71 ± 0.09 eV   ΔE -0.53 ± 0.02 eV